Computed reactant, transition state and product (gas phase, no zero-point energy; from a machine-learned potential, ±0.6 kcal/mol)

CN(O)CC([SiH3])[SiH2]CN → C=NCC([SiH3])[SiH2]CN.O (loss of water)

Start (Å)
C 2.611 0.391 -1.176
N 1.190 0.270 -0.897
O 0.532 0.375 -2.177
C 0.860 -1.061 -0.401
C -0.641 -1.171 -0.113
Si -1.699 -1.545 -1.622
Si -1.258 0.361 0.784
C -0.226 0.871 2.270
N -0.728 2.078 2.956
H 3.152 0.269 -0.239
H 2.811 1.381 -1.576
H 2.949 -0.364 -1.893
H -0.073 1.112 -2.049
H 1.196 -1.827 -1.114
H 1.433 -1.185 0.520
H -0.803 -2.017 0.564
H -0.955 -2.370 -2.593
H -2.199 -0.326 -2.289
H -2.886 -2.308 -1.169
H -1.350 1.519 -0.141
H -2.641 0.094 1.254
H 0.803 1.060 1.959
H -0.176 0.060 3.001
H -0.753 2.856 2.308
H -1.683 1.934 3.258

Saddle point (Å), 60 kcal/mol above the start
C 2.619 0.200 -1.223
N 1.424 0.234 -0.559
O 0.601 0.147 -2.457
C 0.935 -1.050 -0.120
C -0.581 -1.077 0.060
Si -1.550 -1.613 -1.462
Si -1.248 0.530 0.780
C -0.290 1.128 2.286
N -0.878 2.319 2.931
H 3.186 -0.730 -1.193
H 3.190 1.121 -1.158
H 2.041 0.226 -2.307
H -0.148 0.460 -2.989
H 1.303 -1.857 -0.764
H 1.422 -1.172 0.859
H -0.818 -1.847 0.804
H -0.770 -2.564 -2.279
H -2.030 -0.494 -2.299
H -2.761 -2.306 -0.967
H -1.302 1.610 -0.227
H -2.643 0.264 1.213
H 0.737 1.366 2.006
H -0.223 0.335 3.034
H -0.901 3.090 2.274
H -1.842 2.138 3.181

Product (Å), -22 kcal/mol from the start
C 2.234 0.029 -1.330
N 1.447 0.113 -0.339
O 0.860 0.941 -3.911
C 1.052 -1.127 0.311
C -0.483 -1.198 0.395
Si -1.274 -1.625 -1.244
Si -1.194 0.393 1.120
C -0.181 1.085 2.544
N -0.766 2.293 3.157
H 2.610 -0.928 -1.703
H 2.540 0.930 -1.845
H 0.212 0.744 -3.229
H 0.386 0.811 -4.734
H 1.471 -2.004 -0.201
H 1.468 -1.103 1.321
H -0.759 -2.009 1.078
H -0.616 -2.809 -1.841
H -1.156 -0.509 -2.209
H -2.711 -1.905 -1.060
H -1.346 1.433 0.079
H -2.556 0.092 1.626
H 0.822 1.330 2.194
H -0.055 0.332 3.325
H -0.816 3.036 2.471
H -1.719 2.114 3.448

Bond lengths, start to saddle to product (Å; atoms in order): C1–H12 1.09, 1.23, 2.86; N2–O3 1.44, 2.07, 3.71; O3–H12 2.54, 1.45, 0.96